CC(=O)C1=CC1 with 10 partners: lowest calculated barriers found (electronic energies, gas phase; relative to separate molecules; closed-shell steps only; from a machine-learned potential)

- ozone → CC(=O)[C@]12C[C@H]1OOO2 (barrier -0.9 ± 0.4 kcal/mol, reaction energy -78.3 ± 0.4 kcal/mol)
- dimethylborane → CB(C)[C@H]1C[C@@H]1C(C)=O (barrier 0.6 ± 0.6 kcal/mol, reaction energy -66.7 ± 0.6 kcal/mol)
- nitrone → CC(=O)[C@]12C[C@H]1ON(C)C2 (barrier 2.2 ± 0.7 kcal/mol, reaction energy -56.9 ± 0.7 kcal/mol)
- phosphaethene → CC1=C2CC2PCO1 (barrier 7.2 ± 0.6 kcal/mol, reaction energy -36.5 ± 0.6 kcal/mol)
- formic acid → CC(O)(OC=O)C1=CC1 (barrier 11.9 ± 0.4 kcal/mol, reaction energy -7.5 ± 0.4 kcal/mol)
- aniline → CC(=O)[C@]12C[C@H]1[C@@H]1C=C[C@@]2(N)C=C1 (barrier 14.5 ± 0.9 kcal/mol, reaction energy -20.3 ± 0.9 kcal/mol)
- boron trifluoride → CC(=O)[C@]1(B(F)F)C[C@H]1F (barrier 25.3 ± 0.7 kcal/mol, reaction energy -9.1 ± 0.7 kcal/mol)
- hydrogen sulfide → CC(O)(S)C1=CC1 (barrier 33.9 ± 0.5 kcal/mol, reaction energy -7.5 ± 0.5 kcal/mol)
- trimethylphosphine → CC(=O)C1(CP(C)C)CC1 (barrier 46.1 ± 2.1 kcal/mol, reaction energy -50.7 ± 0.7 kcal/mol)
- methyl vinyl ether → C=COCC1C/C1=C(\C)O (barrier 60.6 ± 0.4 kcal/mol, reaction energy -33.9 ± 0.4 kcal/mol)